Calculated reaction energies (electronic energies, gas phase; relative to the pair in contact; products in contact; from a machine-learned potential)

Start: C=[N+]([O-])[O-].O=C(Cl)CBr
→ C=[N+]([O-])OC(=O)CBr.[Cl-]: ΔE = -66 ± 3 kJ/mol  (substitution at carbon)
→ O=C(CBr)C[N+](=O)[O-].[Cl-]: ΔE = -127 ± 3 kJ/mol  (substitution at carbon)
→ O=C(Cl)CC[N+](=O)[O-].[Br-]: ΔE = -154 ± 3 kJ/mol  (substitution at carbon)
→ C=[N+]([O-])O.[O-]/C(Cl)=C\Br: ΔE = 20 ± 3 kJ/mol  (hydrogen transfer between molecules)
→ C=[N+]([O-])OCC(=O)Cl.[Br-]: ΔE = -34 ± 3 kJ/mol  (substitution at carbon)
→ C[N+](=O)[O-].[O-]/C(Cl)=C\Br: ΔE = -37 ± 3 kJ/mol  (hydrogen transfer between molecules)
Start: C/C=C/NC(C)=O.C=[N+]([O-])[O-]
→ CC(=O)/[NH+]=C/C(C)CN([O-])[O-]: ΔE = 119 ± 9 kJ/mol  (addition)
→ CC(=O)N[C@H](CN=O)[C@H](C)[O-]: ΔE = -6 ± 3 kJ/mol
→ C/C=C/N([O-])C(C)=O.C=[NH+][O-]: ΔE = 82 ± 3 kJ/mol
→ C/C=C/N=C(/C)[O-].CON=O: ΔE = 70 ± 3 kJ/mol